Isomers by computed energy, kcal/mol (gas phase, electronic energies; best shapes found; from a machine-learned potential)

CCC(=C\N)/C=C(\C)N=O  0
CCC(C=N)/C=C(\C)N=O  6 ± 1
C=C(N=O)[C@@H]1NC[C@H]1CC  21 ± 1
CC/C(=C/[NH-])CC(C)=[N+]=O  29 ± 2

OOC1=NCC=C1  0
OOC1=NC=CC1  2 ± 1
OOC1=CCC=N1  10 ± 1

C=CC(=C\CF)/N=C/C  0
C=CC1=N[C@@H](C)[C@@H]1CF  2 ± 1
CC=C=NC(C)/C=C/F  11 ± 1

CC1(F)CCO1  0
C/C(F)=C/CO  1 ± 1
C=C(F)CCO  2 ± 1
C/C(F)=C\CO  2 ± 1

C[C@@H]1C[C@@H](C=O)C1=N  0
CC1=C(N)C(C=O)C1  3 ± 1
CC(=C=N)C/C=C\O  13 ± 1

C=C(C)C1=C(Br)C(=C)C1  0
C=C=C(Br)C(=C)C(=C)C  13 ± 1
C#C/C(Br)=C(\C)C(=C)C  14 ± 1
C=C=C(Br)C1=C(C)CC1  17 ± 1
C#CC1(Br)C(=C)C1(C)C  34 ± 1